Easiest reactions found, calculated (electronic energies, gas phase; reactants and products apart; closed-shell steps only; from a machine-learned potential)

reactant: CPOCC(C)=O
product: C=P.CC(=O)CO
reaction energy: 137 ± 2 kJ/mol
barrier: 267 ± 2 kJ/mol

reactant: CPOCC(C)=O
product: CC=O.[CH2-]/[O+]=P/C
reaction energy: 260 ± 9 kJ/mol
barrier: 281 ± 9 kJ/mol

reactant: CPOCC(C)=O
product: C=C(O)COPC
reaction energy: 48 ± 2 kJ/mol
barrier: 289 ± 2 kJ/mol

reactant: CPOCC(C)=O
product: CPO/C=C(\C)O
reaction energy: 48 ± 2 kJ/mol
barrier: 290 ± 2 kJ/mol

reactant: CPOCC(C)=O
product: CP1CC(=O)CO1.[H][H]
reaction energy: 50 ± 2 kJ/mol
barrier: 371 ± 2 kJ/mol

reactant: CC1(Cl)C=NC1.CN(S)CCS
product: CN(S)CCS[C@H]1NC[C@]1(C)Cl
reaction energy: -88 ± 4 kJ/mol
barrier: 119 ± 4 kJ/mol

reactant: C#CC(C)(SC)/C(C)=C/C
product: CC1=C(C)C2(C)[C-](C1)[S+]2C
reaction energy: 67 ± 3 kJ/mol
barrier: 293 ± 3 kJ/mol

reactant: C=C[C@H]1[C@@H](NO)C[C@]1(O)CC
product: C/C=C/C(CC(=O)CC)NO
reaction energy: -68 ± 3 kJ/mol
barrier: 151 ± 3 kJ/mol

reactant: C=C[C@H]1[C@@H](NO)C[C@]1(O)CC
product: C=C[C@H]1C(=N)C[C@]1(O)CC.O
reaction energy: -108 ± 3 kJ/mol
barrier: 269 ± 3 kJ/mol

reactant: C1C[C@@H]2NO[C@H]12.CCC=C=O
product: CC[C@H]1N[C@H]2CC[C@H]2OC1=O
reaction energy: -401 ± 3 kJ/mol
barrier: 185 ± 9 kJ/mol

reactant: CN1C(=S)C(=C=O)[C@H]2C[C@H]21
product: CN1CC=CC(=C=O)C1=S
reaction energy: -52 ± 3 kJ/mol
barrier: 249 ± 9 kJ/mol

reactant: CN1C(=S)C(=C=O)[C@H]2C[C@H]21
product: CC1=CC(=C=O)C(=S)N1C
reaction energy: -85 ± 3 kJ/mol
barrier: 256 ± 9 kJ/mol

reactant: CN1C(=S)C(=C=O)[C@H]2C[C@H]21
product: C=C1CC(=C=O)C(=S)N1C
reaction energy: -60 ± 3 kJ/mol
barrier: 263 ± 9 kJ/mol

reactant: CN1C(=S)C(=C=O)[C@H]2C[C@H]21
product: C=C1CN(C)C(=S)C1=C=O
reaction energy: -44 ± 3 kJ/mol
barrier: 277 ± 9 kJ/mol

reactant: CN[C@]1(C)[C@@H](C)[C@H]1CN
product: C/N=C(\C)C(C)CCN
reaction energy: -60 ± 3 kJ/mol
barrier: 247 ± 9 kJ/mol

reactant: CN[C@]1(C)[C@@H](C)[C@H]1CN
product: C=C(NC)C(CC)CN
reaction energy: -50 ± 3 kJ/mol
barrier: 288 ± 3 kJ/mol

reactant: CN[C@]1(C)[C@@H](C)[C@H]1CN
product: C=C1[C@H](C)[C@@]1(C)NC.N
reaction energy: 100 ± 3 kJ/mol
barrier: 308 ± 3 kJ/mol

reactant: CN[C@]1(C)[C@@H](C)[C@H]1CN
product: CCC(C)(/C=C/N)NC
reaction energy: -41 ± 3 kJ/mol
barrier: 321 ± 9 kJ/mol

reactant: CN[C@]1(C)[C@@H](C)[C@H]1CN
product: C=CC(C)(CCN)NC
reaction energy: -15 ± 3 kJ/mol
barrier: 338 ± 9 kJ/mol

reactant: CCC(C)(S)C(C)(C)O
product: C=C(CC)C(C)(C)O.S
reaction energy: 86 ± 3 kJ/mol
barrier: 286 ± 3 kJ/mol

reactant: CCC(C)(S)C(C)(C)O
product: C=C(C)C(C)(S)CC.O
reaction energy: 63 ± 3 kJ/mol
barrier: 295 ± 3 kJ/mol

reactant: CCC(C)(S)C(C)(C)O
product: CC.CC(=S)C(C)(C)O
reaction energy: 65 ± 3 kJ/mol
barrier: 301 ± 3 kJ/mol

reactant: CCC(C)(S)C(C)(C)O
product: CC(C)O.CCC(C)=S
reaction energy: 80 ± 3 kJ/mol
barrier: 306 ± 3 kJ/mol

reactant: CCC(C)(S)C(C)(C)O
product: C.CCC(C)(S)C(C)=O
reaction energy: 25 ± 3 kJ/mol
barrier: 364 ± 3 kJ/mol

reactant: CCC(C)(S)C(C)(C)O
product: C=C(C)O.CCC(C)S
reaction energy: 84 ± 3 kJ/mol
barrier: 442 ± 3 kJ/mol

reactant: C=NC(Cl)C(=N)OC
product: COC1NCN=C1Cl
reaction energy: -12 ± 2 kJ/mol
barrier: 263 ± 2 kJ/mol

reactant: C=NC(Cl)C(=N)OC
product: C=NC(Cl)C#N.CO
reaction energy: 80 ± 2 kJ/mol
barrier: 291 ± 2 kJ/mol

reactant: C=NC(Cl)C(=N)OC
product: COC1=NCNC1Cl
reaction energy: -57 ± 2 kJ/mol
barrier: 337 ± 2 kJ/mol

reactant: C=NC(Cl)C(=N)OC
product: C=NC(Cl)C(=O)NC
reaction energy: -67 ± 2 kJ/mol
barrier: 344 ± 2 kJ/mol

reactant: OC1=CC(Cl)O1.OCCC1=CO1
product: O=C1O[C@H](Cl)[C@@H]1/C=C(/O)CCO
reaction energy: -500 ± 4 kJ/mol
barrier: 49 ± 4 kJ/mol

reactant: C=C=C(NC)SC
product: C=C[C-](NC)[S+]=C
reaction energy: 68 ± 2 kJ/mol
barrier: 159 ± 2 kJ/mol

reactant: C=C=C(NC)SC
product: C=S.CC#CNC
reaction energy: 124 ± 2 kJ/mol
barrier: 190 ± 2 kJ/mol

reactant: C=C=C(NC)SC
product: C=C(C)C(=S)NC
reaction energy: -152 ± 2 kJ/mol
barrier: 264 ± 2 kJ/mol

reactant: C=C=C(NC)SC
product: C=C=C([N-]C)[SH+]C
reaction energy: 240 ± 2 kJ/mol
barrier: 265 ± 2 kJ/mol

reactant: CC1(C)C(=O)N=CC1S
product: CC1(C)C(=O)N[C@H]2S[C@H]21
reaction energy: -46 ± 3 kJ/mol
barrier: 216 ± 3 kJ/mol

reactant: CC1(C)C(=O)N=CC1S
product: CC(C)=C(O)/N=C\C=S
reaction energy: 133 ± 3 kJ/mol
barrier: 229 ± 3 kJ/mol

reactant: CC1(C)C(=O)N=CC1S
product: CC1(C)C(O)=N[C@H]2S[C@H]21
reaction energy: 7 ± 3 kJ/mol
barrier: 234 ± 3 kJ/mol

reactant: CC1(C)C(=O)N=CC1S
product: CC(C)=C(S)CN=C=O
reaction energy: 27 ± 3 kJ/mol
barrier: 245 ± 3 kJ/mol

reactant: CC1(C)C(=O)N=CC1S
product: CC1(C)C(=O)NC=C1S
reaction energy: -41 ± 3 kJ/mol
barrier: 285 ± 3 kJ/mol

reactant: CC1(C)C(=O)N=CC1S
product: CC(C)C(=O)/N=C\C=S
reaction energy: 77 ± 3 kJ/mol
barrier: 324 ± 3 kJ/mol